Loss of methanethiol, calculated (electronic energies, gas phase; products apart; closed-shell steps only; from a machine-learned potential)

(barrier, reaction energy; kcal/mol)
- CSC(P)/C(F)=C\O → CS.O=C/C(F)=C/P: 31.7 ± 0.6, +10.2 ± 0.6
- CSC(C)(CCCl)/C(C)=C\N → C/C(C=N)=C(\C)CCCl.CS: 35.6 ± 0.8, +17.4 ± 0.8
- C=NC(C)(S)SC → C=NC(C)=S.CS: 35.8 ± 0.5, +13.3 ± 0.5
- CSC(C)(N)CSCN → CC(=N)CSCN.CS: 47.8 ± 0.6, +16.4 ± 0.6
- CS/C(O)=C(\O)CS → CS.O=C=C(O)CS: 48.7 ± 0.6, +29.5 ± 0.6
- CSC(C)(N)CSCN → C=C(N)CSCN.CS: 49.8 ± 0.7, +22.0 ± 0.6
- CSC(P)/C(F)=C\O → CS.O/C=C(/F)C=P: 56.7 ± 0.6, +17.6 ± 0.6
- CSC1CC(=O)[Si]1(C)C → CS.C[Si]1(C)C=CC1=O: 60.6 ± 0.7, +19.3 ± 0.6
- CSC(Br)CC(C)=O → CC(=O)/C=C/Br.CS: 65.8 ± 0.6, +24.7 ± 0.6
- CSCC(Br)C(F)(F)F → C=C(Br)C(F)(F)F.CS: 71.9 ± 0.6, +24.7 ± 0.6
- C=CCC(Br)CSC → C=CCC(=C)Br.CS: 73.7 ± 0.7, +23.6 ± 0.6
- CSCCBr → C=CBr.CS: 79.7 ± 0.4, +26.2 ± 0.3